Dissociation: 12 computed examples (electronic energies, gas phase; products in contact; closed-shell steps only)

(reaction energy; kcal/mol)
CN[C@@](C)(Br)[C@@]1(SC)CO1 | C/[NH+]=C(/C)C1(SC)CO1.[Br-] | 5.1 ± 0.8
C=CPC(C)(C)C(Cl)NC | C=CPC(C)(C)/C=[NH+]/C.[Cl-] | 4.9 ± 0.7
CC[C@@](N)(Br)[C@@H]1CS1 | CCC(=[NH2+])C1CS1.[Br-] | 5.9 ± 0.6
C=C=C(CCC)C(N)Br | C=C=C(C=[NH2+])CCC.[Br-] | 8.1 ± 0.7
CCNC(C)(OC)SN | CC/[NH+]=C(\C)OC.N[S-] | 52.8 ± 2.1
CN(C)OSN | CN(C)[O-].[NH2+]=S | 23.9 ± 2.0
C=CSCC(N)Br | C=CSCC=[NH2+].[Br-] | 12.5 ± 0.5
C=C(NN)C(C)(Br)NC | C=C(NN)/C(C)=[NH+]\C.[Br-] | 5.2 ± 0.7
SSC1=NNCC=N1 | S=C1N=CC[NH+]=N1.[SH-] | 43.4 ± 0.6
N[C@@]1(S)CN[C@@]1(N)Cl | NC1(S)CNC1=[NH2+].[Cl-] | 2.9 ± 0.6
CC(=C=O)SNN | CC#C[O-].N[NH+]=S | 59.6 ± 2.1
CCSC#CC(N)Br | CC[S+]=C=C=CN.[Br-] | 8.0 ± 0.6